Easiest reactions found, calculated (gas phase, electronic energies; reactants and products apart; closed-shell steps only)

CC/C(C)=C(/C)C1(S)OC1=O

| product | barrier (kcal/mol) | reaction energy (kcal/mol) |
|---|---|---|
| CC/C(C)=C(/C)C(=S)C(=O)O | 9.6 ± 0.8 | -23.8 ± 0.8 |
| CC/C(C)=C(/C)C(=O)S.[C-]#[O+] | 26.2 ± 0.8 | -20.4 ± 0.8 |

* * *

C=C/C(=N\SS)ON

| product | barrier (kcal/mol) | reaction energy (kcal/mol) |
|---|---|---|
| C/C=C(\N=S=S)ON | 23.3 ± 0.6 | 8.0 ± 0.6 |
| NOC1=NSSCC1 | 48.5 ± 0.6 | -19.8 ± 0.6 |

* * *

CC(O)(C#CS)OC=O

| product | barrier (kcal/mol) | reaction energy (kcal/mol) |
|---|---|---|
| CC(=O)C#CS.O=CO | 19.4 ± 0.6 | 6.4 ± 0.6 |
| CC(O)=C=CS.O=C=O | 47.0 ± 0.6 | -17.3 ± 0.6 |
| CC(O)(C=C=S)OC=O | 49.1 ± 0.6 | -15.3 ± 0.6 |

* * *

CNCC(C)SNC

| product | barrier (kcal/mol) | reaction energy (kcal/mol) |
|---|---|---|
| CN.CNCC(C)=S | 59.0 ± 0.6 | 10.4 ± 0.6 |
| C.CNCC(C)=S=N | 79.4 ± 2.1 | 29.3 ± 0.6 |
| C=CCNC.CNS | 80.6 ± 0.6 | 28.1 ± 0.6 |
| C=NC.CCSNC | 105.9 ± 0.6 | 21.2 ± 0.6 |

* * *

C=NNCCl.OOC1=NC1

| product | barrier (kcal/mol) | reaction energy (kcal/mol) |
|---|---|---|
| C=NN(CCl)CC(=N)OO | 29.4 ± 0.7 | -55.1 ± 0.7 |

* * *

CCC(F)(CN)CCl

| product | barrier (kcal/mol) | reaction energy (kcal/mol) |
|---|---|---|
| CCC(Cl)(CN)CF | 56.3 ± 0.6 | 1.0 ± 0.6 |
| CC/C(=C\N)CCl.F | 58.1 ± 0.6 | 10.7 ± 0.6 |
| CC/C(=C\Cl)CN.F | 58.5 ± 0.6 | 16.5 ± 0.6 |
| CC/C(=C/N)CCl.F | 60.9 ± 0.6 | 10.5 ± 0.6 |
| C/C=C(/CN)CCl.F | 62.3 ± 0.6 | 15.5 ± 0.6 |

* * *

C=C=C(O)N([SiH3])CC

| product | barrier (kcal/mol) | reaction energy (kcal/mol) |
|---|---|---|
| C=CC(=O)N([SiH3])CC | 29.4 ± 0.6 | -39.7 ± 0.6 |
| C=C=C([O-])[NH+]([SiH3])CC | 39.8 ± 0.6 | 22.8 ± 0.6 |
| C=C=C=O.CCN[SiH3] | 41.0 ± 0.6 | 18.8 ± 0.6 |
| C=C=C=NCC.O[SiH3] | 42.1 ± 0.6 | 10.8 ± 0.6 |
| C=C.C=C=C(O)N[SiH3] | 81.8 ± 0.6 | 20.9 ± 0.6 |

* * *

C=C=CC(OC)C(N)=C=N

| product | barrier (kcal/mol) | reaction energy (kcal/mol) |
|---|---|---|
| C=C=C/C=C(/N)C#N.CO | 46.8 ± 0.7 | -18.4 ± 0.7 |
| C=C=CC(OC)C(=N)C=N | 62.8 ± 0.7 | -14.8 ± 0.7 |